Computed reactions and their energies (gas phase, electronic energies; relative to separate molecules; from a machine-learned potential)

reaction, reaction energy (kJ/mol)
C=C(O)C(=O)/C(C)=C/C>>C/C=C(\C)C1(O)CC1=O  142 ± 2
C=C(O)C(=O)/C(C)=C/C>>C/C=C(\C)C(=O)C(C)=O  -21 ± 2
C=C(O)C(=O)/C(C)=C/C>>C=C[C@]1(C)C(=O)[C@@]1(C)O  149 ± 2
N#CC1=C(F)N1.O=C1SC2NN12>>N#C[C@]1([C@@]2(O)S[C@@H]3NN32)N=C1F  -181 ± 4
N#CC1=C(F)N1.O=C1SC2NN12>>F[C@]12NC1=C=N[C@]1(O2)S[C@H]2NN21  68 ± 4